Lowest calculated barriers found (electronic energies, gas phase; reactants and products apart; machine-learned potential)

From CC(=S)N1CO1

| product | barrier (kJ/mol) | reaction energy (kJ/mol) |
|---|---|---|
| C=O.CC1=NS1 | 71 ± 2 | -24 ± 2 |
| CC1=NCOS1 | 105 ± 9 | -198 ± 2 |
| C/C(S)=N/C=O | 108 ± 9 | -251 ± 2 |
| CC1=NOCS1 | 164 ± 2 | -125 ± 2 |

From CCN(C)C1=NC=CCO1

| product | barrier (kJ/mol) | reaction energy (kJ/mol) |
|---|---|---|
| C=C/C=N\C(=O)N(C)CC | 94 ± 3 | -17 ± 3 |
| CCN(C)C1N=CC=CO1 | 240 ± 3 | 44 ± 3 |

From C#CC(C)N1OS1.C=C(F)C12[CH-][S+]1O2

| product | barrier (kJ/mol) | reaction energy (kJ/mol) |
|---|---|---|
| CC(C1=CC[C-](F)C23O[S+]2C13)N1OS1 | 113 ± 4 | -215 ± 4 |
| CC(C1=CC2[S+]3OC23[C-](F)C1)N1OS1 | 126 ± 4 | -209 ± 4 |
| C=C(F)C1(C=C=C(C)N2OS2)CSO1 | 155 ± 4 | -92 ± 4 |
| CC(=C=CC(C)(F)C12[CH-][S+]1O2)N1OS1 | 158 ± 4 | -106 ± 4 |